Lowest calculated barriers found (electronic energies, gas phase; reactants and products apart; closed-shell steps only)

reaction, barrier, reaction energy (kcal/mol)
COP(=O)(OC)c1ncccc1CO -> COP1(O)(c2ncccc2CO)CO1 | 72 ± 1 | 51 ± 1
COP(=O)(OC)c1ncccc1CO -> C=O.COP(=O)(OC)c1ccccn1 | 101 ± 2 | 24 ± 1
CC#Cc1ccccn1 -> C=C=C=C1C=CC=CN1 | 59 ± 1 | 28 ± 1
CC#Cc1ccccn1 -> C=C=C=C1CC=CC=N1 | 83 ± 1 | 41 ± 1
CC#Cc1ccccn1 -> C1=C(c2ccccn2)C1 | 84 ± 2 | 21 ± 1
CC#Cc1ccccn1 -> CC#CC1=NC=C=CC1 | 113 ± 1 | 75 ± 1
N#CC1=CCC1.S -> N#CC1(S)CCC1 | 46 ± 2 | -21 ± 1
N#CC1=CCC1.S -> N=C(S)C1=CCC1 | 48 ± 1 | -7 ± 1
N#CC1=CCC1.S -> N#C[C@@H]1CC[C@H]1S | 51 ± 1 | -24 ± 1
N#CC1=CCC1.S -> SN[C]C1=CCC1 | 59 ± 1 | 45 ± 1
CC1NOCN1N -> [CH]N(N)C(C)NO | 49 ± 1 | 38 ± 1